Computed reactions, easiest found (gas phase, no zero-point energy; products apart; ±0.6 kcal/mol)

Start: ClCCC1NCS1
  [S-]C/[NH+]=C/CCCl   ΔE = 19.2 kcal/mol, barrier 28.1 kcal/mol  (ring opening)
  [S-]C/[NH+]=C\CCCl   ΔE = 19.0 kcal/mol, barrier 30.3 kcal/mol  (ring opening)
  C=[NH+]C([S-])CCCl   ΔE = 19.8 kcal/mol, barrier 31.6 kcal/mol  (ring opening)
  C=CC1NCS1.Cl   ΔE = 19.8 kcal/mol, barrier 62.8 kcal/mol  (loss of hydrogen chloride)

Start: C[C@]1(S)[C@H](F)CN=CC1(F)F
  C[C@]12S[C@H](NC[C@H]1F)C2(F)F   ΔE = 2.4 kcal/mol, barrier 47.1 kcal/mol
  CC1(S)C=CN=CC1(F)F.F   ΔE = 10.7 kcal/mol, barrier 66.6 kcal/mol  (loss of hydrogen fluoride)
  C[C@@]1(S)C(F)=CN=C[C@H]1F.F   ΔE = 19.1 kcal/mol, barrier 70.8 kcal/mol  (loss of hydrogen fluoride)
  F[C@@H]1CN=CC(F)(F)[C@H]1CS   ΔE = 1.1 kcal/mol, barrier 98.0 kcal/mol

Start: CC(=S)/C(Cl)=C(\O)F
  C/C(S)=C(\Cl)C(=O)F   ΔE = -9.0 kcal/mol, barrier 0.9 kcal/mol  ([1,5] hydrogen shift)
  CC(=S)C(Cl)=C=O.F   ΔE = 18.4 kcal/mol, barrier 63.3 kcal/mol  (loss of hydrogen fluoride)
  C=C(S)/C(Cl)=C(\O)F   ΔE = 15.4 kcal/mol, barrier 63.8 kcal/mol  ([1,3] hydrogen shift)
  CC(=S)C(Cl)C(=O)F   ΔE = -4.4 kcal/mol, barrier 66.3 kcal/mol  ([1,3] hydrogen shift)